Calculated relative energies of isomers, kcal/mol (electronic energies, gas phase; best shapes found; ±0.7 kcal/mol)

isomer,energy
CCN1CP1C,0.0
CP(C)N1CC1,2.2
C[PH]1(C)C2CN21,46.5

---

isomer,energy
COCC/C=C(\C#N)CBr,0.0
COC/N=C1/CC=C1CBr,27.9
C=CC(=C=NCOC)CBr,28.1
C/C=C(\[C]/N=C\OC)CBr,49.9
C/C=C1/C(=N/COC)C1Br,50.8

---

isomer,energy
CC(C)=C(F)C(=O)C(C)CN,0.0
C=C(C)/C(F)=C(\O)C(C)CN,9.6
C=C(C)[C@@]1(F)O[C@@H]1[C@H](C)CN,19.5

---

isomer,energy
CC/C=C(O)\C(O)=C\Cl,0.0
CC[C@@H]1C(O)=C(O)[C@@H]1Cl,5.0
CCCC(Cl)C(O)=C=O,5.3
CCC(CCl)C(O)=C=O,8.9